Calculated reactions (electronic energies, gas phase; from a machine-learned potential, ±0.5 kcal/mol)

From S/N=C1/CNCO1
* C=NC/C(O)=N/S, Ea = 37.9 kcal/mol
* OCNCC#[N+][S-], Ea = 51.4 kcal/mol
* SNC1=CNCO1, Ea = 76.3 kcal/mol